Computed reactions, easiest found (gas phase, no zero-point energy; reactants and products apart; closed-shell steps only)

Reactions of C[C@]1(O)CO[C@@]1(C)[SiH3]
  C/C(O)=C(\C)CO[SiH3]   activation energy 49.2 ± 0.6 kcal/mol, ΔE -36.0 ± 0.6 kcal/mol
  C[C@H]1[SiH2]OC[C@]1(C)O   activation energy 50.0 ± 0.6 kcal/mol, ΔE -54.2 ± 0.6 kcal/mol
  C=C([SiH3])C(C)(O)CO   activation energy 59.0 ± 0.6 kcal/mol, ΔE -9.5 ± 0.6 kcal/mol
  C/C(O)=C(\C)[SiH3].C=O   activation energy 59.3 ± 2.1 kcal/mol, ΔE 6.3 ± 0.6 kcal/mol
  COC(C)([SiH3])C(C)=O   activation energy 67.3 ± 2.1 kcal/mol, ΔE -9.2 ± 0.6 kcal/mol
  C=C1COC1(C)[SiH3].O   activation energy 72.1 ± 0.6 kcal/mol, ΔE 17.6 ± 0.6 kcal/mol
  CC(=O)COC(C)[SiH3]   activation energy 76.5 ± 0.6 kcal/mol, ΔE -8.5 ± 0.6 kcal/mol


Reactions of N#CC1=CNSN1CO
  N#CC(/C=[NH+]/[S-])=N\CO   activation energy 42.7 ± 2.1 kcal/mol, ΔE 2.0 ± 0.6 kcal/mol
  C=O.N#CC1=NSNC1   activation energy 48.5 ± 0.7 kcal/mol, ΔE 7.8 ± 0.6 kcal/mol
  C=O.N#CC1=CNSN1   activation energy 52.2 ± 0.6 kcal/mol, ΔE 18.9 ± 0.6 kcal/mol
  N=C1OCN2SNC=C12   activation energy 67.6 ± 0.6 kcal/mol, ΔE 4.7 ± 0.7 kcal/mol
  N#CC12CNSN1CO2   activation energy 77.4 ± 0.6 kcal/mol, ΔE 6.9 ± 0.6 kcal/mol


Reactions of C=C[C@@H]1O[C@H]1CF
  C/C=C\C(=O)CF   activation energy 55.9 ± 0.5 kcal/mol, ΔE -24.7 ± 0.5 kcal/mol
  C=CC(=O)CCF   activation energy 64.9 ± 2.1 kcal/mol, ΔE -26.6 ± 0.5 kcal/mol


Reactions of CO/C(Cl)=C\C(C)C
  CC(C)C(C)C(=O)Cl   activation energy 73.5 ± 0.6 kcal/mol, ΔE -31.2 ± 0.6 kcal/mol


Reactions of C1=COCN1.CPN(C)CS
  CP[N+](C)(C[S-])C1CNCO1   activation energy 33.1 ± 0.8 kcal/mol, ΔE -2.5 ± 0.8 kcal/mol
  CN(CS)P(C)C1CNCO1   activation energy 44.1 ± 0.8 kcal/mol, ΔE -29.3 ± 0.8 kcal/mol
  C[C@@H]1OCN[C@@H]1PN(C)CS   activation energy 51.5 ± 0.8 kcal/mol, ΔE -24.1 ± 0.8 kcal/mol


Reactions of OON1CCC1Br
  [O-]O[NH+]1CCC1Br   activation energy 40.0 ± 0.5 kcal/mol, ΔE 34.8 ± 0.5 kcal/mol


Reactions of C#COC#CC(=N)NC
  C#COC=C=C([NH-])[NH+]=C   activation energy 44.0 ± 0.6 kcal/mol, ΔE 26.8 ± 0.7 kcal/mol
  C#COC#C/C(N)=N\C   activation energy 46.9 ± 0.6 kcal/mol, ΔE 1.1 ± 0.6 kcal/mol
  C#CNC(=C=C=O)NC   activation energy 48.4 ± 0.6 kcal/mol, ΔE -41.2 ± 0.6 kcal/mol
  CNC(=N)C1=C=[O+][C-]=C1   activation energy 56.5 ± 2.1 kcal/mol, ΔE 13.2 ± 2.1 kcal/mol
  C#COC#C.CN=C=N   activation energy 77.2 ± 0.6 kcal/mol, ΔE 25.6 ± 0.6 kcal/mol


Reactions of B[C@@H](F)[C@H](C)N
  [NH3+][C@H]1C[BH2-][C@H]1F   activation energy 66.3 ± 0.4 kcal/mol, ΔE 21.8 ± 0.4 kcal/mol
  B=CC(C)N.F   activation energy 70.5 ± 0.5 kcal/mol, ΔE 25.4 ± 0.4 kcal/mol
  CC(N)CBF   activation energy 79.1 ± 0.5 kcal/mol, ΔE -57.3 ± 0.4 kcal/mol